Lowest calculated barriers found (gas phase, electronic energies; reactants and products apart; closed-shell steps only)

reaction, barrier, reaction energy (kcal/mol)
C=C([C@H](C)O)[C@@](C)(O)C#N >> C=CC(=C)C(C)(O)C#N.O  64.8 ± 0.7  14.3 ± 0.7
C=C([C@H](C)O)[C@@](C)(O)C#N >> C=C=C(C)O.CC(O)=C=N  85.5 ± 0.7  65.3 ± 0.7
C=C([C@H](C)O)[C@@](C)(O)C#N >> C=C1[C@](C)(O)N[C][C@]1(C)O  87.6 ± 2.1  28.8 ± 0.7
C=C([C@H](C)O)[C@@](C)(O)C#N >> C=C(C(C)=O)C(C)O.[C-]#[NH+]  87.8 ± 0.7  25.7 ± 0.7
C=C([C@H](C)O)[C@@](C)(O)C#N >> C.C=C(C=O)C(C)(O)C#N  91.3 ± 0.7  13.5 ± 0.7
C=C([C@H](C)O)[C@@](C)(O)C#N >> C.C=C(C(=O)C#N)C(C)O  93.6 ± 0.7  11.3 ± 0.7
C=C1O[C@H]2S[C@@H]12.CCC(=O)SN >> C=C1O[C@](CC)(SN)S[C@@H]1C=O  42.3 ± 0.8  -39.7 ± 0.8
C=C1O[C@H]2S[C@@H]12.CCC(=O)SN >> C/C=C(\OC[C@H]1O[C@H]2S[C@@H]12)SN  51.3 ± 0.8  5.5 ± 0.8
C=C1O[C@H]2S[C@@H]12.CCC(=O)SN >> CCC(=O)SNC[C@@H]1O[C@H]2S[C@H]21  79.7 ± 0.9  -17.9 ± 0.8
C1CC[SiH2]C1.N=C1CC1O >> O[C@H]1C[C@H]1N[SiH]1CCCC1  43.8 ± 0.7  -54.0 ± 0.7
CC[C@H]1N2C(=O)O[C@@]12S >> CCC(N=C=O)C(=O)S  10.3 ± 0.6  -42.7 ± 0.6
CC[C@H]1N2C(=O)O[C@@]12S >> CCC1N=C1S.O=C=O  32.1 ± 0.6  -16.1 ± 0.7
CC[C@H]1N2C(=O)O[C@@]12S >> CCC1NC(=O)OC1=S  42.2 ± 0.6  -50.2 ± 0.6
C[C@H]1CC[C@@H](N)CS1 >> CC1CCC=CS1.N  72.2 ± 0.6  14.2 ± 0.6
C[C@H]1CC[C@@H](N)CS1 >> CC1CC=CCS1.N  76.2 ± 0.6  16.7 ± 0.6
C[C@H]1CC[C@@H](N)CS1 >> CCCCC(N)C=S  77.2 ± 2.1  21.5 ± 0.6
C[C@H]1CC[C@@H](N)CS1 >> C/C=C/CC(N)CS  78.2 ± 0.6  20.5 ± 0.6
C[C@H]1CC[C@@H](N)CS1 >> CSC(C)CCC=N  104.0 ± 0.6  17.4 ± 0.6
C[C@H]1CC[C@@H](N)CS1 >> CCC(C)S/C=C\N  108.5 ± 0.6  15.2 ± 0.6
C[C@H]1CC[C@@H](N)CS1 >> CCC(C)SCC=N  108.8 ± 0.6  17.8 ± 0.6
C[C@]12CC[C@H]1CC[C@H](O)O2 >> C[C@]1(O)CC[C@H]1CCC=O  44.3 ± 0.4  7.9 ± 0.4
C[C@]12CC[C@H]1CC[C@H](O)O2 >> C[C@H]1CC/C=C\C[C@H](O)O1  68.9 ± 2.0  2.1 ± 0.4
C[C@]12CC[C@H]1CC[C@H](O)O2 >> C=CCCC(O)OC(=C)C  70.9 ± 2.0  15.9 ± 0.4
C[C@]12CC[C@H]1CC[C@H](O)O2 >> CC[C@@H]1CC[C@]1(C)OC=O  84.4 ± 0.4  -3.1 ± 0.4
C[C@]12CC[C@H]1CC[C@H](O)O2 >> C=C1O[C@@H](O)CC[C@@H]1CC  101.0 ± 0.4  -2.9 ± 0.4
C=c1osc(=S)c1=C.Cc1ncn(C)c1P >> C=C1OSC(S)=C1Cc1nc(C)c(P)n1C  15.6 ± 1.1  -23.8 ± 1.1
CCOC(N)(CF)CCl >> CCO.N=C(CF)CCl  56.0 ± 0.6  16.1 ± 0.6
CCOC(N)(CF)CCl >> CCO.N/C(=C/Cl)CF  61.0 ± 0.6  18.9 ± 0.6
CCOC(N)(CF)CCl >> CCO.N/C(=C/F)CCl  63.3 ± 0.6  19.8 ± 0.6
CCOC(N)(CF)CCl >> CCOC([NH3+])([CH-]Cl)CF  70.2 ± 0.6  59.2 ± 0.6
CCOC(N)(CF)CCl >> CCN.O=C(CF)CCl  73.8 ± 0.6  12.9 ± 0.6
CCOC(N)(CF)CCl >> CCOC(=N)CF.CCl  79.7 ± 0.6  8.9 ± 0.6
CN1C=NC(N)(F)C=C1F >> Cn1cnc(=N)cc1F.F  23.7 ± 0.7  5.8 ± 0.7
CN1C=NC(N)(F)C=C1F >> CN1C=NC(N)=CC1(F)F  24.0 ± 0.7  -14.7 ± 0.7
CN1C=NC(N)(F)C=C1F >> C#N.C/N=C(F)/C=C(\N)F  48.6 ± 0.8  18.3 ± 0.7
CN1C=NC(N)(F)C=C1F >> C#N.C/N=C(F)/C=C(/N)F  50.0 ± 0.8  26.4 ± 0.7
CN1C=NC(N)(F)C=C1F >> CN(C=N)/C(F)=C\C(=N)F  58.0 ± 0.7  15.4 ± 0.7
CN1C=NC(N)(F)C=C1F >> CN1C=NC([NH3+])(F)[C-]=C1F  66.1 ± 0.7  56.2 ± 0.7
CN1C=NC(N)(F)C=C1F >> CN1[C]NC(N)(F)C=C1F  73.7 ± 0.7  23.4 ± 0.7
CC(=O)C1=CC1PO >> CC(O)=C=C/C=P/O  33.0 ± 0.6  -13.0 ± 0.6
CC(=O)C1=CC1PO >> C/C(O)=C1\CC1P=O  34.2 ± 0.6  -13.3 ± 0.6
C=NB(C)/C=C/[SiH2]O >> C#N.CB/C=C/[SiH2]O  50.4 ± 0.6  36.7 ± 0.6
C=NB(C)/C=C/[SiH2]O >> C=CB(C)N=C.O=[SiH2]  63.6 ± 0.6  46.2 ± 0.6
C=NB(C)/C=C/[SiH2]O >> C=NB(C)[C@H]1C[Si@@H]1O  70.7 ± 2.1  7.8 ± 0.6
C=NB(C)/C=C/[SiH2]O >> C=NB(C)CC1O[SiH2]1  73.3 ± 0.6  33.6 ± 0.6
CO[C@H]1C(=O)C[C@@H]1C >> C/C=C/OC.C=C=O  45.7 ± 0.3  21.3 ± 0.3
CO[C@H]1C(=O)C[C@@H]1C >> C=CC.COC=C=O  50.4 ± 0.4  38.7 ± 0.3
CO[C@H]1C(=O)C[C@@H]1C >> C=CC/C(O)=C\OC  52.6 ± 0.3  11.5 ± 0.3
CO[C@H]1C(=O)C[C@@H]1C >> COC1=C(O)CC1C  74.2 ± 0.3  11.3 ± 0.3